Calculated reaction path (gas phase, no zero-point energy; from a machine-learned potential, ±0.8 kcal/mol)

O=C(CO)NCc1ccncc1 → CO.O=C=NCc1ccncc1 (loss of methanol)

Start (Å)
C -2.6 -1.5 1.5
C -1.2 -0.8 1.5
O -0.3 -1.4 2.1
N -1.1 0.4 0.9
C 0.1 1.1 0.8
O -2.5 -2.7 2.1
C 0.9 0.8 -0.4
C 1.5 -0.4 -0.7
C 2.2 -0.6 -1.8
N 2.3 0.3 -2.8
C 1.7 1.5 -2.6
C 1.0 1.8 -1.4
H -3.0 -1.6 0.5
H -3.3 -0.8 2.0
H -1.9 0.7 0.4
H 0.7 0.8 1.7
H -0.1 2.2 0.9
H -1.6 -2.8 2.4
H 1.4 -1.2 0.1
H 2.6 -1.6 -2.0
H 1.8 2.2 -3.4
H 0.6 2.8 -1.3

Saddle point (Å), 88.8 kcal/mol above the start
C -2.7 -1.4 1.3
C -1.1 -0.6 1.6
O -0.4 -1.4 2.3
N -1.1 0.5 1.0
C 0.2 1.2 0.9
O -2.5 -2.7 1.3
C 0.9 0.9 -0.4
C 1.5 -0.3 -0.6
C 2.2 -0.6 -1.8
N 2.3 0.3 -2.8
C 1.7 1.5 -2.6
C 1.0 1.8 -1.4
H -3.4 -1.1 0.5
H -3.2 -1.0 2.2
H -2.0 -0.5 0.6
H 0.8 1.0 1.7
H -0.1 2.3 0.9
H -1.7 -2.9 1.9
H 1.5 -1.1 0.2
H 2.7 -1.5 -1.9
H 1.8 2.2 -3.4
H 0.6 2.8 -1.3

Product (Å), +19.9 kcal/mol from the start
C -3.5 -2.0 0.8
C -0.5 -0.5 1.8
O -0.6 -1.7 2.2
N -0.5 0.6 1.5
C 0.5 1.6 1.0
O -2.9 -3.2 1.0
C 1.2 1.2 -0.2
C 1.7 -0.1 -0.4
C 2.4 -0.4 -1.6
N 2.5 0.5 -2.6
C 2.0 1.7 -2.4
C 1.3 2.1 -1.3
H -4.5 -2.2 0.3
H -3.7 -1.5 1.7
H -3.0 -1.3 0.1
H 1.2 1.8 1.8
H -0.0 2.5 0.9
H -2.1 -3.0 1.4
H 1.7 -0.8 0.4
H 2.8 -1.4 -1.8
H 2.1 2.4 -3.3
H 0.9 3.1 -1.2

Changing bonds at start, saddle and product (Å; atoms numbered as listed): C1-C2 1.52, 1.85, 3.55; N4-H15 1.00, 1.40, 3.45; C1-H15 2.55, 1.36, 1.09